Calculated reactions, lowest barriers found (gas phase, no zero-point energy; relative to separate molecules)

**C=C(C)C(F)F.CNC**
* CN(C)C(C)(C)C(F)F, Ea = 48.3 ± 0.6 kcal/mol; reaction energy -18.0 ± 0.6 kcal/mol
* CCC(C)(NC)C(F)F, Ea = 80.4 ± 0.7 kcal/mol; reaction energy -25.9 ± 0.6 kcal/mol
* CC(CN(C)C)C(F)F, Ea = 84.9 ± 0.7 kcal/mol; reaction energy -20.1 ± 0.6 kcal/mol
* CNCC(C)(C)C(F)F, Ea = 89.5 ± 0.7 kcal/mol; reaction energy -26.4 ± 0.6 kcal/mol
* CNCCC(C)C(F)F, Ea = 92.5 ± 0.7 kcal/mol; reaction energy -23.9 ± 0.6 kcal/mol

---

**C#[N+][O-].C=C/C=C\C(=O)OC**
* C=C[C@@H]1ON=C[C@@H]1C(=O)OC, Ea = 12.9 ± 0.8 kcal/mol; reaction energy -37.8 ± 0.8 kcal/mol

---

**C=C/C=C/OC(C)=O.C=CC(=C)OC**
* C=C[C@@]1(OC)CCC=C[C@H]1OC(C)=O, Ea = 23.9 ± 0.6 kcal/mol; reaction energy -35.6 ± 0.6 kcal/mol

---

**C=CC.O=CO**
* CC(C)OC=O, Ea = 32.1 ± 0.3 kcal/mol; reaction energy -19.2 ± 0.2 kcal/mol
* CCCOC=O, Ea = 38.9 ± 0.2 kcal/mol; reaction energy -15.7 ± 0.3 kcal/mol
* C=CCC(O)O, Ea = 40.0 ± 0.2 kcal/mol; reaction energy -2.0 ± 0.2 kcal/mol
* C[C@@H]1C[C@H](O)O1, Ea = 55.5 ± 0.2 kcal/mol; reaction energy 4.7 ± 0.3 kcal/mol
* CC(O)CC=O, Ea = 56.4 ± 0.3 kcal/mol; reaction energy -7.7 ± 0.3 kcal/mol
* C=CCOCO, Ea = 57.2 ± 0.2 kcal/mol; reaction energy 12.7 ± 0.3 kcal/mol
* C[C@@H]1CO[C@H]1O, Ea = 61.4 ± 0.2 kcal/mol; reaction energy 7.7 ± 0.3 kcal/mol